Isomers by computed energy, kcal/mol (gas phase, electronic energies; best shapes found; machine-learned potential)

CC(=O)CC(=S)OCS  0
CC(=O)/C=C(\S)OCS  8 ± 1
CC1(O)C=C(OCS)S1  24 ± 1
C=C1CC(S)(OCS)O1  32 ± 1

C=C1NC(C)P1C  0
C=CN/C(C)=P\C  1 ± 1
C=C(/[NH+]=C\C)[P-]C  38 ± 1
C=C([NH-])/[P+](C)=C/C  50 ± 2

CC1=NCCC1CF  0
C=C/C(CF)=C(\C)N  15 ± 1
C=CC(CF)C(C)=N  16 ± 1
C[C@@]12NC[C@@H]1[C@@H]2CF  41 ± 1

CC#CC(C)(N)[SiH3]  0
C/C=C1/NC1(C)[SiH3]  6 ± 1
CC#CC(C)([NH3+])[SiH2-]  44 ± 1
CC1=[C-]C(C)([SiH3])[NH2+]1  56 ± 1
C=C=[C-]C(C)([NH3+])[SiH3]  57 ± 1

CC[Si](C)(C)OC(=S)CN  0
C[Si](C)(C)CSC(=O)CN  16 ± 1
C[Si](C)(C)COCC(N)=S  30 ± 1
C[Si](C)(C)COC(=S)CN  34 ± 1
C[Si](C)(C)CO/C(S)=C\N  45 ± 1

C[C@@]12CCS[C@]1(Br)C=CS2  0
C[C@H]1S[C@]2(Br)C=CS[C@]12C  10 ± 1
CC1=CCC(/C=C(/S)Br)S1  19 ± 1
CC1=CC[C@H](C=S)[C@]1(S)Br  19 ± 1
C=C[C@@]1(C)SC=C[C@]1(S)Br  23 ± 1
C/C=C(/C)S/C=C\C(=S)Br  29 ± 1
C/C=C(\C)S/C=C\C(=S)Br  33 ± 1
C=CC(=C)C(S)(Br)/C=C\S  45 ± 1